Calculated reactions, lowest barriers found (gas phase, no zero-point energy; reactants and products apart; closed-shell steps only)

{"reactant": "CCSN(C)C(=O)SC", "reactions_kcal_mol": [{"product": "C/N=C(\\O)SC.CC=S", "reaction_energy": 31, "barrier": 60, "error": 1}, {"product": "CC=S.CNC(=O)SC", "reaction_energy": 13, "barrier": 69, "error": 1}, {"product": "CCSSC.CN=C=O", "reaction_energy": 6, "barrier": 75, "error": 1}, {"product": "C=C.CSC(=O)N(C)S", "reaction_energy": 29, "barrier": 80, "error": 1, "type": "loss of ethylene"}, {"product": "CN1SCCC1=O.CS", "reaction_energy": 13, "barrier": 85, "error": 1, "type": "loss of methanethiol"}, {"product": "C=S.CCSN(C)C=O", "reaction_energy": 34, "barrier": 111, "error": 1}]}
{"reactant": "COC(C)O/C(C)=N\\C=C\\O", "reactions_kcal_mol": [{"product": "CO[C@@H](C)[C@@H](O)/C=N\\C(C)=O", "reaction_energy": -14, "barrier": 44, "error": 1, "type": "[1,5] shift of a group"}, {"product": "C=COC.CC(=O)N/C=C/O", "reaction_energy": 3, "barrier": 45, "error": 1}, {"product": "C/C(O)=N/C=C/O.C=COC", "reaction_energy": 15, "barrier": 52, "error": 1}, {"product": "CO[C@@]1(C)O[C@@]1(C)/N=C\\CO", "reaction_energy": 11, "barrier": 67, "error": 2}]}
{"reactant": "CN[C@@H](C)N[C@@H](F)CO", "reactions_kcal_mol": [{"product": "CNC(C)N/C=C\\O.F", "reaction_energy": 17, "barrier": 38, "error": 1, "type": "loss of hydrogen fluoride"}, {"product": "C=CNC.NC(F)CO", "reaction_energy": 16, "barrier": 79, "error": 1}, {"product": "C.CN/C=N/C(F)CO", "reaction_energy": 6, "barrier": 91, "error": 1, "type": "loss of methane"}]}
{"reactant": "C[C@@]1(N)NO[C@@H](N)N1", "reactions_kcal_mol": [{"product": "CC(N)(NO)NC=N", "reaction_energy": 4, "barrier": 40, "error": 1}, {"product": "CC(N)(/N=C/N)[NH2+][O-]", "reaction_energy": 20, "barrier": 57, "error": 1}, {"product": "CC(=N)NOC(N)N", "reaction_energy": 6, "barrier": 62, "error": 1}, {"product": "CC1=NOC(N)N1.N", "reaction_energy": 1, "barrier": 64, "error": 1, "type": "loss of ammonia"}, {"product": "CC(N)(N=O)NCN", "reaction_energy": 25, "barrier": 64, "error": 1}]}
{"reactant": "OC(F)=C=C1CCCC1O", "reactions_kcal_mol": [{"product": "O=C(F)/C=C1/CCCC1O", "reaction_energy": -45, "barrier": 41, "error": 1, "type": "[1,3] hydrogen shift"}, {"product": "F.O=C=C=C1CCCC1O", "reaction_energy": 1, "barrier": 45, "error": 1, "type": "loss of hydrogen fluoride"}, {"product": "CCCC(O)C#CC(=O)F", "reaction_energy": -5, "barrier": 69, "error": 1}, {"product": "CCCC(=C=C(O)F)C=O", "reaction_energy": 5, "barrier": 88, "error": 1}]}
{"reactant": "O=C1S[C@@]12C[C@@H]2CF", "reactions_kcal_mol": [{"product": "C=C=CCF.O=C=S", "reaction_energy": -13, "barrier": 41, "error": 1}, {"product": "O=C(S)C1=CC1CF", "reaction_energy": 12, "barrier": 69, "error": 1}, {"product": "C=CC1(CF)SC1=O", "reaction_energy": -12, "barrier": 70, "error": 1}]}
{"reactant": "CCC(=S)CSN", "reactions_kcal_mol": [{"product": "CCC(=S)C=S.N", "reaction_energy": 11, "barrier": 48, "error": 1, "type": "loss of ammonia"}, {"product": "CC/C(S)=C\\SN", "reaction_energy": 5, "barrier": 57, "error": 1, "type": "[1,3] hydrogen shift"}, {"product": "C/C=C(/S)CSN", "reaction_energy": 6, "barrier": 61, "error": 1}, {"product": "C/C=C(\\S)CSN", "reaction_energy": 4, "barrier": 67, "error": 1, "type": "[1,3] hydrogen shift"}, {"product": "C=C.NSCC=S", "reaction_energy": 33, "barrier": 74, "error": 2, "type": "loss of ethylene"}, {"product": "NSCC1(S)CC1", "reaction_energy": 14, "barrier": 77, "error": 2}]}
{"reactant": "CNC(=O)NF.N[C@@H]1C[C@H]1Br", "reactions_kcal_mol": [{"product": "CN[C@](O)(NF)N[C@@H]1C[C@H]1Br", "reaction_energy": 5, "barrier": 42, "error": 1, "type": "addition"}]}